Calculated reaction energies (gas phase, no zero-point energy; reactants and products apart; closed-shell steps only; ±0.7 kcal/mol)

{"reactant": "C1=CC2C=C2O1.C=C(C)OF", "reactions_kcal_mol": [{"product": "CC(=O)C[C@H]1[C@@H]2C=C2O[C@@H]1F", "reaction_energy": -116.1}, {"product": "C=C(C[C@@H]1[C@H]2C=CO[C@H]21)OF", "reaction_energy": -72.1, "type": "addition"}]}
{"reactant": "C/C=C1\\OC(C)=C(C)[SiH]1N", "reactions_kcal_mol": [{"product": "C/C=C\\[Si](N)=C(\\C)C(C)=O", "reaction_energy": 15.3}]}
{"reactant": "C[C@@H]1C(=O)[C@H]1CCl", "reactions_kcal_mol": [{"product": "C/C=C/CCl.[C-]#[O+]", "reaction_energy": -18.7, "type": "retro-[2+1] cycloaddition"}, {"product": "C/C=C(O)\\C=C\\Cl", "reaction_energy": -14.7}, {"product": "CCC(=O)/C=C/Cl", "reaction_energy": -24.3}]}
{"reactant": "CC(=O)Cc1cc(N)on1", "reactions_kcal_mol": [{"product": "CC(=O)C1N/C1=C\\C(N)=O", "reaction_energy": 2.6}, {"product": "C/C(O)=C/c1cc(N)on1", "reaction_energy": 0.3, "type": "[1,3] hydrogen shift"}, {"product": "CC(=O)CC1=NOC(=N)C1", "reaction_energy": 9.4, "type": "[1,3] hydrogen shift"}, {"product": "C=C=O.Cc1cc(N)on1", "reaction_energy": 28.1, "type": "loss of ketene"}, {"product": "CC(=O)Cc1cc(=N)o[nH]1", "reaction_energy": 15.4, "type": "[1,5] hydrogen shift"}]}